Calculated reaction energies (gas phase, electronic energies; reactants and products apart; closed-shell steps only; machine-learned potential)

reaction, reaction energy (kcal/mol)
C/N=C(\O)F.CC1(OO)ON2N(O)N21 >> CN[C@](O)(F)OO[C@]1(C)ON2N(O)N21  -19.5 ± 1.0
C/N=C(\O)F.CC1(OO)ON2N(O)N21 >> CN[C@](O)(F)ON1N2O[C@@](C)(OO)N21  -16.3 ± 1.0
C=C(C#CC[SiH3])OCOCCl >> C=C=C([SiH3])C(=C)OCOCCl  -0.9 ± 0.8
C=C(C#CC[SiH3])OCOCCl >> CC(=C=C=C[SiH3])OCOCCl  +4.5 ± 0.8
C[C@H](C=O)[C@H](F)S >> C/C=C/O.FC=S  +27.5 ± 0.5
C[C@H](C=O)[C@H](F)S >> C[C@@H]1[C@H](O)S[C@H]1F  +2.2 ± 0.5
C[C@H](C=O)[C@H](F)S >> CC(C=O)C=S.F  +12.1 ± 0.5
C[C@H](C=O)[C@H](F)S >> C/C(C=O)=C\F.S  +14.7 ± 0.5
C[C@H](C=O)[C@H](F)S >> C/C(=C/O)C(F)S  +5.9 ± 0.5